Computed reactant, transition state and product (electronic energies, gas phase; ±0.4 kcal/mol)

C=C(O)C1C=CCO1 → C1=COCC1.C=C=O (loss of ketene)

Start (Å)
C -0.682 -2.325 1.093
C -0.370 -1.034 1.003
O -0.744 -0.133 1.945
C 0.346 -0.434 -0.182
C -0.574 0.228 -1.172
C -0.197 1.486 -1.374
C 1.016 1.785 -0.550
O 1.180 0.634 0.283
H -0.373 -3.005 0.315
H -1.249 -2.702 1.930
H -0.177 0.637 1.810
H 0.952 -1.209 -0.659
H -1.399 -0.292 -1.632
H -0.657 2.197 -2.041
H 1.906 1.926 -1.169
H 0.902 2.663 0.088

Saddle point (Å), 51.9 kcal/mol above the start
C -0.685 -2.127 1.209
C -0.455 -0.819 0.951
O -0.792 0.248 1.518
C 0.583 -0.595 -0.399
C -0.404 0.044 -1.191
C -0.380 1.398 -0.767
C 1.071 1.644 -0.365
O 1.565 0.327 -0.056
H -0.245 -2.891 0.590
H -1.189 -2.411 2.119
H -0.849 1.154 0.332
H 0.979 -1.573 -0.633
H -1.204 -0.471 -1.700
H -0.950 2.163 -1.277
H 1.673 2.069 -1.171
H 1.158 2.262 0.525

Product (Å), 13.3 kcal/mol from the start
C -0.981 -2.082 1.714
C -0.764 -0.801 1.903
O -0.582 0.330 2.093
C 0.915 -0.575 -0.933
C -0.248 -0.098 -1.371
C -0.358 1.350 -0.967
C 1.042 1.605 -0.380
O 1.700 0.319 -0.273
H -0.846 -2.494 0.731
H -1.296 -2.682 2.549
H -1.143 1.503 -0.226
H 1.331 -1.566 -1.013
H -0.994 -0.662 -1.904
H -0.564 2.007 -1.810
H 1.650 2.225 -1.038
H 1.019 2.042 0.613

Bond lengths, start to saddle to product (Å; atoms in order): C2–C4 1.51, 1.72, 3.30; O3–H11 0.97, 1.49, 2.66; C6–H11 3.30, 1.22, 1.09


O=N[C@]1(S)NN[C@@H]1S → NNC(S)(C=S)N=O

Start (Å)
O 1.123 1.982 -0.437
N 1.346 0.837 -0.145
C 0.209 -0.096 -0.530
S 0.887 -1.140 -1.817
N -1.082 0.540 -0.705
N -1.397 0.245 0.725
C -0.360 -0.815 0.702
S 0.585 -1.094 2.189
H 1.294 -0.135 -2.604
H -0.951 1.547 -0.796
H -2.328 -0.159 0.758
H -0.745 -1.795 0.413
H 0.986 0.170 2.351

Saddle point (Å), 29.2 kcal/mol above the start
O 1.767 1.630 -0.401
N 1.754 0.428 -0.341
C 0.375 -0.140 -0.521
S 0.431 -1.130 -2.018
N -0.739 0.810 -0.422
N -1.282 0.089 0.742
C -0.135 -0.910 0.717
S 0.595 -0.498 2.302
H 0.608 -0.092 -2.845
H -0.382 1.710 -0.100
H -2.223 -0.247 0.550
H -0.413 -1.948 0.551
H -0.790 0.383 1.890

Product (Å), -5.8 kcal/mol from the start
O 0.902 1.962 -0.060
N 1.378 0.861 -0.070
C 0.313 -0.224 -0.325
S 0.802 -0.921 -1.933
N -1.020 0.256 -0.475
N -1.539 0.662 0.788
C 0.387 -1.280 0.738
S 1.632 -1.545 1.728
H 2.104 -0.977 -1.619
H -1.030 1.010 -1.153
H -2.542 0.551 0.754
H -0.504 -1.901 0.761
H -1.317 1.633 0.971

Changing bonds at start, saddle and product (Å; atoms numbered as listed): N6–C7 1.48, 1.52, 2.74; S8–H13 1.34, 1.69, 4.40; N6–H13 2.89, 1.28, 1.01